[R]CC=N ([1,3] hydrogen shift): calculated barriers against R (electronic energies, gas phase; closed-shell steps only; lowest routes found; ±0.018 eV)

R = 4-methylphenyl: Cc1ccc(CC=N)cc1 → Cc1ccc(/C=C/N)cc1

barrier relative to R = H, reaction energy (eV)
cyano: -0.39, -0.20
carbamoyl: -0.31, -0.08
2-thienyl: -0.25, -0.10
vinyl: -0.24, -0.16
4-methylphenyl: -0.22, -0.05
4-methoxyphenyl: -0.21, -0.04
trifluoromethyl: -0.18, 0.00
trifluoromethoxy: -0.15, 0.11
difluoromethyl: -0.15, 0.01
bromo: -0.14, 0.14
chloro: -0.13, 0.11
methylthio: -0.12, 0.07
dimethylamino: -0.09, 0.04
methoxy: -0.04, 0.07
cyclopropyl: -0.03, 0.07
fluoro: -0.03, 0.18
tert-butyl: -0.02, 0.08
allyl: -0.02, 0.08
H: 0.00, 0.13
propargyl: 0.01, 0.12
isopropyl: 0.02, 0.09
ethyl: 0.02, 0.08
methyl: 0.03, 0.09
hydroxy: 0.06, 0.23
2-hydroxyethyl: 0.10, 0.09
(R = H: 2.96 eV)